Calculated reactions (electronic energies, gas phase; relative to separate molecules; closed-shell steps only; machine-learned potential)

# C[C@H](N)[C@@](C)(F)C=O
  C/C(F)=C/O.CC=N   barrier 42.0 ± 0.6 kcal/mol
  C/C(F)=C\O.CC=N   barrier 43.5 ± 0.6 kcal/mol

* * *

# F[C@H]1[C@H]2C[C@@]12Cl.N#C/C=C/O
  N=C=C[C@@H](O)[C@]12C[C@@]1(Cl)[C@H]2F   barrier 69.5 ± 0.8 kcal/mol  (addition)
  N=C=C[C@@H](O)[C@]1(F)[C@H]2C[C@]21Cl   barrier 76.7 ± 0.8 kcal/mol  (addition)
  N=C=C[C@H](O)[C@]1(F)[C@H]2C[C@]21Cl   barrier 80.0 ± 0.8 kcal/mol  (addition)

* * *

# C[C@H]1C[C@@H](O)NN=C1Cl
  CC(CC=O)/C(Cl)=N\N   barrier 45.8 ± 0.6 kcal/mol
  CC1CC=NN=C1Cl.O   barrier 61.6 ± 0.7 kcal/mol  (loss of water)

* * *

# C/C=C(C)\C=C/P[SiH3]
  C=C/C(C)=C\CP[SiH3]   barrier 39.2 ± 0.6 kcal/mol  ([1,5] hydrogen shift)
  CC1=C[C@H](P[SiH3])[C@H]1C   barrier 47.4 ± 0.6 kcal/mol  (ring closure (ring of 4))
  CC/C(C)=C/C=P/[SiH3]   barrier 48.3 ± 2.1 kcal/mol  ([1,5] hydrogen shift)
  C/C(=C\C=P)C(C)[SiH3]   barrier 52.8 ± 0.7 kcal/mol  ([1,5] shift of a group)